Calculated reaction path (electronic energies, gas phase; machine-learned potential, ±0.6 kcal/mol)

CN1CC(CN)C=C1Cl → CN1C[C@@H]2CN[C@@]1(Cl)C2

Start (Å)
C 2.32 -0.50 0.16
N 1.06 -0.79 0.83
C -0.03 -1.28 -0.06
C -1.27 -0.40 0.22
C -1.66 0.48 -0.97
N -0.51 1.28 -1.40
C -0.82 0.43 1.40
C 0.48 0.20 1.61
Cl 1.46 0.96 2.81
H 2.72 -1.42 -0.26
H 2.18 0.23 -0.65
H 3.03 -0.11 0.88
H -0.22 -2.33 0.16
H 0.28 -1.18 -1.10
H -2.13 -1.02 0.48
H -1.95 -0.16 -1.80
H -2.53 1.08 -0.69
H -0.27 1.94 -0.67
H -0.74 1.82 -2.22
H -1.44 1.08 1.99

Saddle point (Å), 64.5 kcal/mol above the start
C 2.25 -0.72 -0.02
N 0.96 -0.65 0.64
C -0.20 -1.33 0.03
C -1.33 -0.30 0.13
C -1.37 0.59 -1.14
N -0.39 1.64 -0.93
C -0.89 0.63 1.27
C 0.54 0.40 1.31
Cl 1.62 1.39 2.16
H 2.48 -1.75 -0.25
H 2.17 -0.12 -0.93
H 3.02 -0.31 0.62
H -0.39 -2.25 0.59
H 0.05 -1.57 -1.00
H -2.28 -0.79 0.31
H -1.18 -0.06 -2.01
H -2.40 0.97 -1.27
H -0.91 1.65 0.74
H -0.38 2.25 -1.75
H -1.41 0.61 2.23

Product (Å), -6.3 kcal/mol from the start
C 2.05 -0.71 -0.20
N 0.85 -0.57 0.58
C -0.32 -1.31 0.03
C -1.45 -0.27 0.08
C -1.18 0.77 -1.01
N 0.02 1.49 -0.49
C -1.04 0.53 1.32
C 0.34 0.79 0.75
Cl 1.45 1.75 1.73
H 2.36 -1.75 -0.20
H 1.93 -0.40 -1.25
H 2.85 -0.11 0.24
H -0.53 -2.19 0.63
H -0.13 -1.63 -1.00
H -2.45 -0.70 0.07
H -0.99 0.30 -1.98
H -2.01 1.46 -1.12
H -1.60 1.44 1.47
H 0.79 1.46 -1.14
H -0.99 -0.06 2.24

Bond lengths, start to saddle to product (Å; atoms in order): N6–H18 1.01, 1.75, 2.54; N6–C8 3.35, 2.73, 1.46; C7–H18 2.62, 1.15, 1.09